Loss of acetone, calculated (gas phase, no zero-point energy; products apart; closed-shell steps only; from a machine-learned potential, ±0.6 kcal/mol)

(barrier, reaction energy; kcal/mol)
- CSC(OC(C)(C)O)SC → CC(C)=O.CSC(O)SC: 44, 9
- C=C(C)COC(C)(C)O → C=C(C)CO.CC(C)=O: 45, 10
- CC#CC(=O)C(C)(C)O → CC(C)=O.CC=C=C=O: 48, 19
- CNCOC(C)(C)N → CC(C)=O.CNCN: 54, 8
- C=NCCC(C)(C)O → C=NCC.CC(C)=O: 90, 12
- CC(=O)C/C(C)=C(\S)CCO → CC(=C=S)CCO.CC(C)=O: 91, 28